Computed activation energies (gas phase, electronic energies; relative to separate molecules; from a machine-learned potential)

**C[C@H]1O[C@]1(Cl)C(F)=S**

| product | barrier (eV) |
|---|---|
| CC(Cl)C(=O)C(F)=S | 1.85 ± 0.02 |
| C=CC(O)(Cl)C(F)=S | 2.43 ± 0.02 |
| CC(C(=O)Cl)C(F)=S | 2.62 ± 0.09 |


**CCC1=C(Cl)CO1**

| product | barrier (eV) |
|---|---|
| C=C(Cl)C(=O)CC | 1.22 ± 0.02 |
| CCC1=[O+][CH-]C1Cl | 3.02 ± 0.02 |
| CC=C=C(Cl)CO | 3.43 ± 0.02 |
| C=O.CCC#CCl | 3.51 ± 0.02 |
| CC/C(Cl)=C1/CO1 | 3.54 ± 0.02 |


**C=COC.FC(F)(F)OCS**

| product | barrier (eV) |
|---|---|
| COC(C)SCOC(F)(F)F | 1.47 ± 0.03 |
| COCCSCOC(F)(F)F | 2.57 ± 0.04 |
| CO[C@H](C)[C@@H](S)OC(F)(F)F | 3.25 ± 0.03 |
| CO[C@H](C)[C@H](S)OC(F)(F)F | 3.30 ± 0.03 |


**CC1(O)C=C=NC1=O**

| product | barrier (eV) |
|---|---|
| C#C/N=C1/OC1(C)O | 0.60 ± 0.03 |